Computed reactions, easiest found (gas phase, electronic energies; reactants and products apart; closed-shell steps only; machine-learned potential)

C[C@]1(O)CCC=C[C@H]1F
- C=C1CCC=CC1F.O: Ea = 71.2 ± 0.6 kcal/mol, ΔE = +18.0 ± 0.6 kcal/mol  (loss of water)
- C[C@]12CC[C@H](C[C@H]1F)O2: Ea = 76.5 ± 0.7 kcal/mol, ΔE = -3.0 ± 0.6 kcal/mol
- C[C@@]12CCC[C@@H](O1)[C@H]2F: Ea = 80.7 ± 0.6 kcal/mol, ΔE = +15.2 ± 0.6 kcal/mol
- CC1(O)C=C=CCC1.F: Ea = 83.5 ± 0.6 kcal/mol, ΔE = +55.7 ± 0.6 kcal/mol  (loss of hydrogen fluoride)


C#CCCC(=O)C=C.CCO
- C#CCCC(O)(C=C)OCC: Ea = 38.2 ± 0.4 kcal/mol, ΔE = -8.8 ± 0.4 kcal/mol  (addition)
- C#CCCC(=O)CCOCC: Ea = 39.8 ± 0.5 kcal/mol, ΔE = -16.5 ± 0.4 kcal/mol  (addition)
- C=CC(=O)CCC(=C)OCC: Ea = 47.5 ± 0.5 kcal/mol, ΔE = -35.0 ± 0.5 kcal/mol  (addition)
- C#CCCC(=O)C(C)OCC: Ea = 53.4 ± 0.4 kcal/mol, ΔE = -17.5 ± 0.4 kcal/mol  (addition)


O=N[C@]12CC[C@H]1O2
- O=CCCC#[N+][O-]: Ea = 24.2 ± 0.6 kcal/mol, ΔE = -35.5 ± 0.5 kcal/mol
- O=NC(=O)C1CC1: Ea = 46.1 ± 0.6 kcal/mol, ΔE = -24.2 ± 2.1 kcal/mol
- O=NC1(O)C=CC1: Ea = 69.0 ± 0.5 kcal/mol, ΔE = -15.5 ± 0.5 kcal/mol
- O=NC1=CCC1O: Ea = 72.2 ± 2.1 kcal/mol, ΔE = -11.3 ± 2.1 kcal/mol


CC#C/N=C/P.FC1=CN=[PH]=C1F
- CC1=C=N[C@H](P)[C@@H]2C(F)=C(F)PN12: Ea = 21.0 ± 0.9 kcal/mol, ΔE = -9.1 ± 0.9 kcal/mol  ([5+4] cycloaddition)
- CC=C=NC(P)P1=NC=C(F)C=1F: Ea = 24.7 ± 0.9 kcal/mol, ΔE = -35.0 ± 0.9 kcal/mol  (addition)
- CC1=C(/N=C/P)N2C=C(F)C1(F)P2: Ea = 26.8 ± 0.9 kcal/mol, ΔE = -20.2 ± 0.9 kcal/mol  ([3+2] cycloaddition)
- CC1=C=N[C@H](P)[C@]2(F)C=NP[C@]12F: Ea = 27.7 ± 0.9 kcal/mol, ΔE = -19.4 ± 0.9 kcal/mol  ([5+4] cycloaddition)
- C=C=C(/N=C/P)C1NPC(F)=C1F: Ea = 32.1 ± 1.0 kcal/mol, ΔE = -16.8 ± 0.9 kcal/mol  (addition)


CC1=N[C@]2(C)C[C@@]1(C)O2
- C=C(C)/N=C(/C)C(C)=O: Ea = 37.2 ± 0.7 kcal/mol, ΔE = -12.9 ± 0.6 kcal/mol
- CC1=C(C)N2CC2(C)O1: Ea = 38.5 ± 2.1 kcal/mol, ΔE = -0.2 ± 0.6 kcal/mol  ([1,3] shift of a group)
- C=C(C)/C(C)=N\C(C)=O: Ea = 46.7 ± 0.7 kcal/mol, ΔE = -21.3 ± 0.7 kcal/mol


C#[N+][O-].CC(=O)/C=C\C(C)=O
- CC(=O)/C=C\C1(C)OC=NO1: Ea = 15.9 ± 0.8 kcal/mol, ΔE = -34.0 ± 0.8 kcal/mol  ([3+2] cycloaddition)


C=CC(=O)CSC.Nc1ccccc1
- CSCC(=O)[C@H]1C[C@@H]2C=C[C@H]1C(N)=C2: Ea = 33.1 ± 1.0 kcal/mol, ΔE = +0.4 ± 1.0 kcal/mol  ([4+2] cycloaddition)


N#CCC(O)(C#N)C1CCC1
- C=C=N.N#CC(=O)C1CCC1: Ea = 50.9 ± 0.8 kcal/mol, ΔE = +40.7 ± 0.8 kcal/mol
- N#CCC(=O)C1CCC1.[C-]#[NH+]: Ea = 62.3 ± 0.8 kcal/mol, ΔE = +29.3 ± 0.8 kcal/mol
- N#C/C=C(/C#N)C1CCC1.O: Ea = 64.5 ± 0.8 kcal/mol, ΔE = +9.5 ± 0.8 kcal/mol  (loss of water)
- C=C=N.N#CC(O)=C1CCC1: Ea = 70.2 ± 0.8 kcal/mol, ΔE = +47.3 ± 0.8 kcal/mol
- CCCC(CC#N)C(=O)C#N: Ea = 85.6 ± 0.8 kcal/mol, ΔE = -10.9 ± 0.8 kcal/mol
- CC#N.N#CC(=O)C1CCC1: Ea = 91.2 ± 0.8 kcal/mol, ΔE = +12.8 ± 0.8 kcal/mol
- N#CC(O)(C=C=N)C1CCC1: Ea = 93.4 ± 0.8 kcal/mol, ΔE = +26.1 ± 0.8 kcal/mol